Computed reactions, easiest found (electronic energies, gas phase; reactants and products apart; closed-shell steps only; machine-learned potential)

C=C1CC(=C)C(F)C=C1O
1. C=C1C=CC(=O)C(=C)C1.F; barrier 54 ± 1 kcal/mol; ΔE 0 ± 1 kcal/mol
2. C=C1C[C@]2(C)C(=O)[C@@H]2[C@H]1F; barrier 56 ± 1 kcal/mol; ΔE 19 ± 1 kcal/mol
3. C=C1CC(=C)C(F)CC1=O; barrier 61 ± 1 kcal/mol; ΔE -6 ± 1 kcal/mol

---

C/C(O)=C(\N)F
1. CC(O)C(=N)F; barrier 67 ± 1 kcal/mol; ΔE -11 ± 1 kcal/mol
2. C=C=C(N)F.O; barrier 86 ± 1 kcal/mol; ΔE 32 ± 1 kcal/mol
3. C.NC(F)=C=O; barrier 97 ± 1 kcal/mol; ΔE 29 ± 1 kcal/mol
4. CC(=O)C(=N)F.[H][H]; barrier 100 ± 1 kcal/mol; ΔE 16 ± 1 kcal/mol

---

CCCC#CC(O)CCC
1. C=CC.CCCC=C=CO; barrier 59 ± 1 kcal/mol; ΔE 26 ± 1 kcal/mol
2. C=C.C=C=CC(O)CCC; barrier 61 ± 1 kcal/mol; ΔE 28 ± 1 kcal/mol
3. CC/C=C/C#CCCC.O; barrier 71 ± 1 kcal/mol; ΔE 9 ± 1 kcal/mol
4. C#CCCC.CCCC=O; barrier 80 ± 1 kcal/mol; ΔE 15 ± 1 kcal/mol
5. C#CCCC.CC/C=C/O; barrier 96 ± 1 kcal/mol; ΔE 24 ± 1 kcal/mol

---

N/C([O-])=C/OC(F)(F)F
1. N=C([O-])COC(F)(F)F; barrier 35 ± 1 kcal/mol; ΔE -14 ± 1 kcal/mol

---

NC(O)C(=O)CS
1. N.O=CC(=O)CS; barrier 40 ± 1 kcal/mol; ΔE 16 ± 1 kcal/mol
2. N=CC(=O)CS.O; barrier 59 ± 1 kcal/mol; ΔE 15 ± 1 kcal/mol
3. NC(O)/C(O)=C\S; barrier 69 ± 1 kcal/mol; ΔE 9 ± 1 kcal/mol
4. O[C@H]1N[C@@]1(O)CS; barrier 69 ± 1 kcal/mol; ΔE 22 ± 1 kcal/mol
5. N/C(O)=C(\O)CS; barrier 79 ± 1 kcal/mol; ΔE 7 ± 1 kcal/mol
6. C=S.NC(O)C=O; barrier 116 ± 1 kcal/mol; ΔE 32 ± 1 kcal/mol

---

C=C(CC)N(C)C(C)(C)S
1. CC/C(C)=[N+](\C)C(C)(C)[S-]; barrier 23 ± 1 kcal/mol; ΔE 14 ± 1 kcal/mol
2. CC(C)=S.CC/C(C)=N/C; barrier 32 ± 1 kcal/mol; ΔE 4 ± 1 kcal/mol
3. C=C(C)S.CC/C(C)=N/C; barrier 52 ± 1 kcal/mol; ΔE 9 ± 1 kcal/mol
4. CN(C(C)(C)S)C1(C)CC1; barrier 89 ± 2 kcal/mol; ΔE 5 ± 1 kcal/mol
5. CC[C@H]1CC[C@](C)(S)N1C; barrier 114 ± 1 kcal/mol; ΔE -21 ± 1 kcal/mol

---

C=N[C@@H]1[C@H]2C[C@H]21.CC1CSC1=S
1. C[C@H]1CS[C@]1(S)C/N=C1/[C@@H]2C[C@H]12; barrier 35 ± 1 kcal/mol; ΔE -11 ± 1 kcal/mol

---

CC1=CCC=C1ON
1. CC1=C(ON)C=CC1; barrier 34 ± 1 kcal/mol; ΔE 3 ± 1 kcal/mol
2. CC1=C(ON)CC=C1; barrier 34 ± 1 kcal/mol; ΔE 3 ± 1 kcal/mol